Computed reactions, easiest found (electronic energies, gas phase; products apart; closed-shell steps only)

{"reactant": "C[C@](Cl)(CN)C(=S)[C@H](N)ON", "reactions_kcal_mol": [{"product": "C[C@](Cl)(C=N)[C@H](S)[C@H](N)ON", "barrier": 43.9, "reaction_energy": -1.7, "error": 0.8}, {"product": "C/C(=C\\N)C(=S)C(N)ON.Cl", "barrier": 54.5, "reaction_energy": 6.5, "error": 0.8, "type": "loss of hydrogen chloride"}, {"product": "C[C@]1(Cl)CNS[C@@H]1[C@H](N)ON", "barrier": 69.8, "reaction_energy": -6.6, "error": 0.8}]}

{"reactant": "C=C(C)C(O)(ONC)SCS", "reactions_kcal_mol": [{"product": "C=C(C)C(=O)ONC.SCS", "barrier": 33.5, "reaction_energy": -1.2, "error": 0.8}, {"product": "C=C(C)C(O)(ONC)[SH+]C[S-]", "barrier": 37.5, "reaction_energy": 34.5, "error": 0.8, "type": "[1,3] hydrogen shift"}, {"product": "C=C(C)C(O)(S)ONC.C=S", "barrier": 48.2, "reaction_energy": 26.5, "error": 0.8}, {"product": "C=C(C)C(O)(O)SCS.C=N", "barrier": 62.3, "reaction_energy": -17.5, "error": 0.8}, {"product": "C=CC.CNOC(=O)SCS", "barrier": 86.0, "reaction_energy": 0.1, "error": 0.8, "type": "loss of propene"}]}

{"reactant": "CC(CC1CC1)SCCS", "reactions_kcal_mol": [{"product": "C/C=C/CC(C)SCCS", "barrier": 71.7, "reaction_energy": -8.3, "error": 2.1}, {"product": "C=S.CSC(C)CC1CC1", "barrier": 81.0, "reaction_energy": 26.7, "error": 0.7}]}

{"reactant": "CCC12CNN1C2(C)C", "reactions_kcal_mol": [{"product": "CCC1(C(C)C)CN=N1", "barrier": 62.9, "reaction_energy": -16.6, "error": 2.1}, {"product": "C=C(C)C1(CC)CNN1", "barrier": 70.3, "reaction_energy": -5.4, "error": 0.6}]}

{"reactant": "C=C[C@H](C)[C@H](O)F", "reactions_kcal_mol": [{"product": "C/C=C/C.O=CF", "barrier": 43.7, "reaction_energy": 8.2, "error": 0.5}, {"product": "C=CC(C)C=O.F", "barrier": 46.2, "reaction_energy": 12.5, "error": 0.5, "type": "loss of hydrogen fluoride"}, {"product": "C=C/C(C)=C\\O.F", "barrier": 55.9, "reaction_energy": 15.5, "error": 0.5, "type": "loss of hydrogen fluoride"}, {"product": "C[C@H]1CCO[C@@H]1F", "barrier": 75.8, "reaction_energy": -9.1, "error": 0.5}, {"product": "C=C/C(C)=C/F.O", "barrier": 79.7, "reaction_energy": 17.6, "error": 0.5, "type": "loss of water"}]}

{"reactant": "C=C=CNSC(C)=O", "reactions_kcal_mol": [{"product": "C=C(C=N)OC(C)=S", "barrier": 40.8, "reaction_energy": -14.4, "error": 0.6, "type": "[3,3] sigmatropic shift"}, {"product": "C=C/C=[NH+]\\[S-].C=C=O", "barrier": 44.6, "reaction_energy": 16.7, "error": 0.7, "type": "loss of ketene"}, {"product": "C=C/C=N/SC(C)=O", "barrier": 52.2, "reaction_energy": -21.1, "error": 0.6, "type": "[1,3] hydrogen shift"}, {"product": "C#CC=N.CC(=O)S", "barrier": 55.5, "reaction_energy": 12.0, "error": 2.1}, {"product": "C=C1NC1OC(C)=S", "barrier": 62.9, "reaction_energy": 10.2, "error": 2.1}, {"product": "C=C=CNSC(=C)O", "barrier": 70.7, "reaction_energy": 17.9, "error": 0.6, "type": "[1,3] hydrogen shift"}]}